Calculated reactions, lowest barriers found (electronic energies, gas phase; reactants and products apart; closed-shell steps only)

Reactions of O=C1CCNOC1

| product | barrier (kcal/mol) | reaction energy (kcal/mol) |
|---|---|---|
| C=C(O)CCN=O | 52.6 ± 0.5 | 20.7 ± 0.5 |
| C=NOCC(=C)O | 54.9 ± 0.5 | 16.9 ± 0.5 |
| OC1=CCNOC1 | 69.5 ± 0.5 | 9.7 ± 0.5 |
| OC1=CONCC1 | 73.1 ± 0.5 | 11.3 ± 0.5 |
| NC1CC(=O)CO1 | 77.2 ± 0.5 | -38.0 ± 0.5 |


Reactions of CC1=COOCC1

| product | barrier (kcal/mol) | reaction energy (kcal/mol) |
|---|---|---|
| C=C(C)C=O.C=O | 9.5 ± 0.3 | -36.1 ± 0.3 |


Reactions of CC1(C)[C@@H]2NN[C@@H]21

| product | barrier (kcal/mol) | reaction energy (kcal/mol) |
|---|---|---|
| CC(C)=C[CH-][NH+]=N | 51.9 ± 2.1 | -23.2 ± 0.5 |
| C=C(C)C1CNN1 | 71.8 ± 0.5 | -18.2 ± 0.5 |


Reactions of NC1OCC1=S.S=C1CC=CS1

| product | barrier (kcal/mol) | reaction energy (kcal/mol) |
|---|---|---|
| N[C@@H]1OC=C1S[C@@]1(S)CC=CS1 | 25.7 ± 0.9 | -6.1 ± 0.8 |
| N[C@@H]1OC=C1S[C@H]1CSC(=S)C1 | 29.4 ± 0.8 | -19.5 ± 0.8 |
| S=C1CC[C@@H](N[C@@H]2OCC2=S)S1 | 61.7 ± 0.8 | -17.4 ± 0.8 |